Easiest reactions found, calculated (electronic energies, gas phase; reactants and products apart)

reaction, barrier, reaction energy (eV)
C=CC#COCC(C)O >> C=C(C)O.C=CC=C=O  1.58 ± 0.02  -0.86 ± 0.02
C=CC#COCC(C)O >> C=CC#COCC=C.O  3.19 ± 0.02  0.76 ± 0.02
C=CC#COCC(C)O >> CC=C=C1O[C@H]1[C@H](C)O  3.36 ± 0.02  0.15 ± 0.02
C=CC#COCC(C)O >> CC=C=C1O[C@H]1[C@@H](C)O  3.37 ± 0.02  0.15 ± 0.02
Cl[C@H]1[C@@H]2CN12 >> C=N/C=C/Cl  1.47 ± 0.02  -1.12 ± 0.02
Cl[C@H]1[C@@H]2CN12 >> C=C/N=C\Cl  1.68 ± 0.02  -1.39 ± 0.02
Cl[C@H]1[C@@H]2CN12 >> ClC1C=NC1  2.16 ± 0.02  -0.88 ± 0.02
CC/C(C=N)=C(\C)OC >> CCC1=CNC1(C)OC  2.15 ± 0.03  0.75 ± 0.03
CC/C(C=N)=C(\C)OC >> CC/C(=C/NC)C(C)=O  2.55 ± 0.03  -0.90 ± 0.03
C/C(O)=N\F.N#CC1=CCO1 >> C/C(=N\F)OC1(C#N)CCO1  1.61 ± 0.03  -0.88 ± 0.03
C/C(O)=N\F.N#CC1=CCO1 >> C=C(O)N(F)[C@H]1CO[C@@H]1C#N  2.04 ± 0.03  -0.29 ± 0.03